Computed reactions, easiest found (gas phase, electronic energies; relative to the pair in contact; products in contact; closed-shell steps only)

# CC(C)C=N.[Br-]

| product | barrier (kJ/mol) | reaction energy (kJ/mol) | kind |
|---|---|---|---|
| C/C=C\[NH-].CBr | 366 ± 9 | 259 ± 2 | substitution at carbon |

# N=CF.[Br-]

| product | barrier (kJ/mol) | reaction energy (kJ/mol) | kind |
|---|---|---|---|
| F.[Br-].[C-]#[NH+] | 220 ± 1 | -34 ± 1 | loss of hydrogen fluoride |

# C=CCC=N.[Br-]

| product | barrier (kJ/mol) | reaction energy (kJ/mol) | kind |
|---|---|---|---|
| C=CBr.C=C[NH-] | 314 ± 2 | 259 ± 2 | substitution at carbon |